[1,4] shift of a group: 4 computed examples (gas phase, no zero-point energy; closed-shell steps only; from a machine-learned potential)

(barrier, reaction energy; kcal/mol)
- C/[O+]=C\[N+](=O)[O-] → CO[N+](=O)C=O: 23.7 ± 0.4, -21.9 ± 0.4
- CS/C(C)=C\CBr → [CH2-]/C=C(/C)[S+](C)Br: 31.5 ± 0.5, +21.8 ± 0.5
- C=C=C1SC[BH-]1[O+]1C(O)CC1F → C=C1C2=[S+]C[BH-]2OC(O)CC1F: 43.6 ± 0.8, -29.9 ± 0.9
- C=C(NC)C(C)OC#CC → C=C(/C=[O+]\[C-]=C(C)C)NC: 97.5 ± 2.1, +36.9 ± 0.7